Loss of ethanol, calculated reaction energy and barrier (electronic energies, gas phase; products apart; closed-shell steps only)

(reaction energy, barrier; kcal/mol)
CCO/C(C)=C1\CS1 | C=C=C1CS1.CCO | 34.6 ± 0.6 | 83.2 ± 0.6
CCOC(=O)C#CCO | CCO.O=C=C=C=CO | 44.1 ± 0.4 | 76.7 ± 0.4
CCOC(CS)OC | CCO.CO/C=C/S | 22.3 ± 0.6 | 65.2 ± 0.6
CCOC(C)(S)OCC#CN | CC(=S)OCC#CN.CCO | 4.7 ± 0.8 | 42.7 ± 0.8
C=C(P)C(C)(N)OCC | C=C(P)C(C)=N.CCO | 13.8 ± 0.6 | 51.5 ± 0.6
C=C(P)C(C)(N)OCC | C=C(N)C(=C)P.CCO | 17.4 ± 0.6 | 56.8 ± 0.6